Calculated relative energies of isomers, kcal/mol (gas phase, electronic energies; best shapes found; machine-learned potential)

isomer,energy
CC#CSCN(C)NC,0.0
CC1[C]SCN(C)NC1,16.0 ± 0.6
C/[C-]=C1\SC[N+]1(C)NC,43.9 ± 0.6

isomer,energy
[N-]=[N+]=CC[N+](=O)[O-],0.0
[N-]=[N+]=CCON=O,1.9 ± 0.5
N#[N+]/C=C/N([O-])O,7.7 ± 0.5
N#[N+]/C=C\N([O-])O,7.8 ± 0.5

isomer,energy
CCC=C=O,0.0
OC=C1CC1,25.5 ± 0.2
CCC#CO,29.6 ± 0.2

isomer,energy
CCC1=NN(C)COC1(C)O,0.0
CC/C(=N/N(C)CO)C(C)=O,11.5 ± 0.8
[CH]N(C)/N=C(/CC)C(C)(O)O,51.3 ± 0.8